Computed reactant, transition state and product (electronic energies, gas phase; ±0.5 kcal/mol)

C/C=C1\COCC(O)C1 → C=C(CC)COCC=O

21
reactant, positions in Å
C 0.502 -2.901 0.378
C -0.323 -1.689 0.676
C 0.019 -0.408 0.514
C 1.318 0.070 -0.070
O 1.083 0.925 -1.188
C 0.342 2.074 -0.811
C -1.041 1.675 -0.326
O -1.778 1.080 -1.378
C -0.907 0.723 0.864
H 0.776 -3.413 1.302
H -0.066 -3.612 -0.223
H 1.419 -2.668 -0.157
H -1.307 -1.885 1.093
H 1.938 -0.740 -0.438
H 1.885 0.627 0.687
H 0.265 2.696 -1.699
H 0.875 2.625 -0.026
H -1.597 2.567 -0.038
H -1.229 0.378 -1.741
H -0.492 1.287 1.707
H -1.889 0.353 1.154

21
transition state, 48 kcal/mol above the reactant
C 0.139 -2.478 -0.547
C -0.625 -1.397 0.186
C 0.055 -0.341 0.852
C 1.443 0.058 0.434
O 1.349 0.738 -0.814
C 0.484 1.857 -0.738
C -0.949 1.468 -0.379
O -1.550 0.625 -1.143
C -0.713 0.715 1.347
H 0.673 -3.136 0.139
H -0.548 -3.092 -1.125
H 0.857 -2.047 -1.242
H -1.514 -1.741 0.709
H 2.095 -0.794 0.268
H 1.891 0.716 1.185
H 0.490 2.301 -1.732
H 0.867 2.587 -0.013
H -1.556 2.297 0.005
H -1.137 -0.600 -0.644
H -0.218 1.505 1.898
H -1.739 0.521 1.636

21
product, 16 kcal/mol relative to the reactant
C 0.162 -2.752 0.021
C -0.615 -1.436 -0.009
C 0.117 -0.329 0.695
C 1.305 0.260 -0.012
O 0.951 0.996 -1.180
C 0.243 2.168 -0.907
C -1.255 2.070 -1.065
O -1.855 1.106 -1.462
C -0.243 0.130 1.897
H 0.324 -3.083 1.046
H -0.385 -3.532 -0.507
H 1.135 -2.654 -0.458
H -1.590 -1.573 0.461
H 1.974 -0.522 -0.370
H 1.864 0.906 0.672
H 0.576 2.942 -1.607
H 0.445 2.548 0.102
H -1.785 3.008 -0.805
H -0.798 -1.133 -1.040
H 0.322 0.911 2.391
H -1.099 -0.271 2.420

Changing bonds at start, saddle and product (Å; atoms numbered as listed): C7–C9 1.53, 1.90, 3.68; O8–H19 0.96, 1.39, 2.51; C2–H19 3.31, 1.26, 1.09